Easiest reactions found, calculated (gas phase, electronic energies; reactants and products apart; closed-shell steps only; machine-learned potential)

{
 "reactant": "CC(O)(CBr)OC(=S)Cl",
 "reactions_kj_mol": [
  {
   "product": "CC(=O)CBr.O=C(S)Cl",
   "reaction_energy": 9,
   "barrier": 57,
   "error": 3
  },
  {
   "product": "C/C(O)=C/Br.O=C(S)Cl",
   "reaction_energy": 36,
   "barrier": 105,
   "error": 3
  },
  {
   "product": "C/C(O)=C\\Br.O=C(S)Cl",
   "reaction_energy": 54,
   "barrier": 122,
   "error": 3
  },
  {
   "product": "C[C@@]1(CBr)O[C@](S)(Cl)O1",
   "reaction_energy": 64,
   "barrier": 245,
   "error": 3
  }
 ]
}

{
 "reactant": "CC#C[C@H](OC)[Si@@H](C)Cl",
 "reactions_kj_mol": [
  {
   "product": "C=O.CC=C=C[SiH](C)Cl",
   "reaction_energy": 17,
   "barrier": 191,
   "error": 3,
   "type": "loss of formaldehyde"
  }
 ]
}

{
 "reactant": "ClCC1=C(Cl)CCC1",
 "reactions_kj_mol": [
  {
   "product": "C=C1CCC=C1Cl.Cl",
   "reaction_energy": 66,
   "barrier": 231,
   "error": 2,
   "type": "loss of hydrogen chloride"
  },
  {
   "product": "ClCC1(Cl)C=CCC1",
   "reaction_energy": 1,
   "barrier": 340,
   "error": 9
  },
  {
   "product": "Cl.ClCC1=C=CCC1",
   "reaction_energy": 338,
   "barrier": 425,
   "error": 9,
   "type": "loss of hydrogen chloride"
  }
 ]
}

{
 "reactant": "CC#CP(C)C.CC(=O)N1NN1N=S",
 "reactions_kj_mol": [
  {
   "product": "C=C=C(OC(C)N1NN1N=S)P(C)C",
   "reaction_energy": 24,
   "barrier": 211,
   "error": 4,
   "type": "addition"
  }
 ]
}

{
 "reactant": "CO/C=C1\\CO1.CSC(C)(C)C",
 "reactions_kj_mol": [
  {
   "product": "C[OH+][CH-]C1(CSC(C)(C)C)CO1",
   "reaction_energy": 158,
   "barrier": 348,
   "error": 4,
   "type": "addition"
  }
 ]
}

{
 "reactant": "C=C1NN[C@H]2NCO[C@@H]2[C@@H]1Cl",
 "reactions_kj_mol": [
  {
   "product": "C=N[C@@H]1NNC(=C)[C@@H](Cl)[C@H]1O",
   "reaction_energy": -1,
   "barrier": 226,
   "error": 3
  },
  {
   "product": "CC1=NN[C@H]2NCO[C@@H]2[C@@H]1Cl",
   "reaction_energy": -65,
   "barrier": 240,
   "error": 3,
   "type": "[1,3] hydrogen shift"
  },
  {
   "product": "C=C1NNC=C(OCN)C1Cl",
   "reaction_energy": 17,
   "barrier": 315,
   "error": 3
  },
  {
   "product": "C=C1NNC(NCO)=CC1Cl",
   "reaction_energy": -22,
   "barrier": 358,
   "error": 3
  },
  {
   "product": "C[C@@]12NN1[C@H]1NCO[C@@H]1[C@@H]2Cl",
   "reaction_energy": 73,
   "barrier": 363,
   "error": 3
  }
 ]
}

{
 "reactant": "CCOCC/C(C#N)=N/S",
 "reactions_kj_mol": [
  {
   "product": "CCOCCc1[c-][nH+]sn1",
   "reaction_energy": 82,
   "barrier": 159,
   "error": 3
  },
  {
   "product": "CCOC/C=C(\\C#N)NS",
   "reaction_energy": 23,
   "barrier": 289,
   "error": 3,
   "type": "[1,3] hydrogen shift"
  },
  {
   "product": "CCOC/C=C(/C#N)NS",
   "reaction_energy": 21,
   "barrier": 289,
   "error": 3,
   "type": "[1,3] hydrogen shift"
  },
  {
   "product": "C=COCC.N#C/C=N/S",
   "reaction_energy": 107,
   "barrier": 311,
   "error": 9
  }
 ]
}

{
 "reactant": "C=CC1(N)CNC1",
 "reactions_kj_mol": [
  {
   "product": "NC1=CCCNC1",
   "reaction_energy": -117,
   "barrier": 207,
   "error": 9,
   "type": "[1,3] shift of a group"
  },
  {
   "product": "C=[C-]C1([NH3+])CNC1",
   "reaction_energy": 311,
   "barrier": 313,
   "error": 2,
   "type": "[1,3] hydrogen shift"
  }
 ]
}

{
 "reactant": "CC[C@H](O)[C@](C)(N)NOC",
 "reactions_kj_mol": [
  {
   "product": "CC/C(O)=C(/C)N.CON",
   "reaction_energy": 105,
   "barrier": 308,
   "error": 3
  },
  {
   "product": "CC.CONC(C)(N)C=O",
   "reaction_energy": 68,
   "barrier": 381,
   "error": 3,
   "type": "loss of ethane"
  },
  {
   "product": "CCC=O.CONC(C)N",
   "reaction_energy": 78,
   "barrier": 399,
   "error": 3
  }
 ]
}

{
 "reactant": "C=C=CC(C)(C)/C(N)=N\\CN",
 "reactions_kj_mol": [
  {
   "product": "C=C=CC(C)(C)C(=N)N.C=N",
   "reaction_energy": 55,
   "barrier": 237,
   "error": 3
  },
  {
   "product": "C=CC=C(C)C.N=C=NCN",
   "reaction_energy": 5,
   "barrier": 272,
   "error": 3
  },
  {
   "product": "C=C=CC(C)C.N=C=NCN",
   "reaction_energy": 72,
   "barrier": 390,
   "error": 3
  },
  {
   "product": "CC1(/C(N)=N\\CN)C=CCC1",
   "reaction_energy": -121,
   "barrier": 434,
   "error": 3
  }
 ]
}

{
 "reactant": "CCC(O)C=C(C)C",
 "reactions_kj_mol": [
  {
   "product": "C=C(C)/C=C/CC.O",
   "reaction_energy": 42,
   "barrier": 263,
   "error": 1,
   "type": "loss of water"
  },
  {
   "product": "C=C.CC(C)/C=C\\O",
   "reaction_energy": 113,
   "barrier": 275,
   "error": 1,
   "type": "loss of ethylene"
  },
  {
   "product": "CC[C@H]1O[C@@H]1C(C)C",
   "reaction_energy": 41,
   "barrier": 307,
   "error": 1
  }
 ]
}

{
 "reactant": "S=C=NC1=C(Cl)CN1",
 "reactions_kj_mol": [
  {
   "product": "C=C(Cl)C(=N)N=C=S",
   "reaction_energy": -88,
   "barrier": 125,
   "error": 2,
   "type": "ring opening"
  },
  {
   "product": "S=C=N[C@H]1N2C[C@@]12Cl",
   "reaction_energy": 75,
   "barrier": 321,
   "error": 3
  },
  {
   "product": "S=C/N=C1\\NC=C1Cl",
   "reaction_energy": 69,
   "barrier": 388,
   "error": 3,
   "type": "[1,5] hydrogen shift"
  },
  {
   "product": "C=C(Cl)C#N.N#CS",
   "reaction_energy": -5,
   "barrier": 401,
   "error": 3
  }
 ]
}